Easiest reactions found, calculated (gas phase, no zero-point energy; relative to separate molecules; machine-learned potential, ±0.04 eV)

reactant: CC(C)/N=C\F.NC/C(S)=C\Cl
product: CC(C)N[C@@H](F)[C@@H](Cl)C(=S)CN
barrier: 0.81 eV
reaction energy: -0.81 eV

reactant: CC(C)/N=C\F.NC/C(S)=C\Cl
product: CC(C)N[C@@H](F)[C@H](Cl)/C(S)=C/N
barrier: 1.82 eV
reaction energy: -1.14 eV

reactant: CC(C)/N=C\F.NC/C(S)=C\Cl
product: CC(C)=N[C@@H](F)[C@](S)(CN)CCl
barrier: 1.85 eV
reaction energy: -1.06 eV

reactant: CC(C)/N=C\F.NC/C(S)=C\Cl
product: CC(C)N(/C=C(/S)CN)C(F)Cl
barrier: 1.91 eV
reaction energy: -0.51 eV

reactant: CC(C)/N=C\F.NC/C(S)=C\Cl
product: CC(C)N(CF)C(Cl)C(=S)CN
barrier: 2.01 eV
reaction energy: -0.47 eV